Isomers, calculated energies in kJ/mol (electronic energies, gas phase; best shapes found; machine-learned potential, ±2 kJ/mol)

C=NC(=O)C#C/C=C\S  0
C=NOC=C=C=C1CS1  267
C=NOC#CC#CCS  300

C/C=C(\C)C(=S)CC  0
C=CC(=S)C(C)CC  13
C=C(CC)/C(S)=C\C  24
C/C=C1/SC1(C)CC  31
CC[C@]1(C)C(=S)[C@@H]1C  82

COC(C)C#CC(C)=O  0
COC(C)C(C)=C=C=O  5
COC1CC1=C=C(C)O  123

CC1=C(Cl)CC(C)S1  0
C[C@H]1C=C[C@](C)(Cl)S1  12
C[C@H]1S[C@@H]2C[C@@]1(Cl)C2  53
CC/C=C(/Cl)C(C)=S  84
C/C=C/C(Cl)C(C)=S  86
C=CCC(Cl)C(C)=S  93

CNC1=PC(C#N)CC=C1  0
CNC1=CC[C@H]2[C@@H](C#N)P12  14
CNC1=PC(C#N)C=CC1  18
C/N=C1\[C@@H]2C[C@H]3[C@@H](C2=N)P13  22
C=C/C(NC)=P\C=C/C#N  89
CNc1cccp1C=C=N  93

CC(N)(Br)CCO  0
CC(N)(CO)CBr  16
NC(CBr)CCO  31

CS[C@]1(CC=S)N[C@H]1C  0
CS[C@]1(/C=C/S)N[C@H]1C  5
C[CH-]/[NH+]=C(\CC=S)SC  67

C/C(Cl)=C(O)\C=C\N  0
C[C@]1(Cl)C(=O)C[C@@H]1N  6
C[C@]1(Cl)C(O)=C[C@@H]1N  51

C=C1CO[Si@H](C)[Si@@H]1C  0
C[Si@H]1OC[C@H]2C[Si@]21C  18
C=C(C)[SiH](C)[Si](C)=O  28
C[Si@H]1[Si@H]2C[C@]1(C)CO2  35
C=C(C=O)[SiH](C)[SiH2]C  110
C=[SiH][SiH](C)C(=C)CO  252

COC(C#N)(C=C=S)SS  0
C#CS/N=C(\S)C(=S)OC  111
C#CSN=C=C(OC)SS  199